Substitution at carbon, calculated barrier (gas phase, no zero-point energy; relative to separate molecules; closed-shell steps only; machine-learned potential)

barrier in kcal/mol
O=C(Cl)CCl.O=[N+]([O-])O → O=C(Cl)CO[N+](=O)O.[Cl-]: 78 ± 1
CC(=O)Cl.[CH2-][S+](C)C → CC(=O)C[S+](C)C.[Cl-]: -2 ± 1
CP(C)CC(=O)Cl.NN → CP(C)CC(=O)[NH2+]N.[Cl-]: 5 ± 1
CN=[N+]=[N-].CSCC(=O)Cl → CN=[N+]=NCC(=O)Cl.C[S-]: 66 ± 2